Calculated start, saddle point and product (electronic energies, gas phase; machine-learned potential, ±0.6 kcal/mol)

CNCNN(C)CCO → C=O.CNCNN(C)C (loss of formaldehyde)

Start (Å)
C 3.29 1.31 0.79
N 2.29 0.26 0.64
C 1.01 0.79 0.24
N 0.06 -0.32 0.24
N -1.26 0.14 -0.06
C -1.93 0.60 1.15
C -2.01 -0.94 -0.68
C -1.42 -1.38 -2.01
O -0.24 -2.15 -1.87
H 3.01 1.96 1.62
H 3.40 1.94 -0.11
H 4.25 0.87 1.02
H 2.60 -0.41 -0.05
H 0.99 1.23 -0.76
H 0.74 1.57 0.95
H 0.09 -0.76 1.16
H -1.36 1.41 1.60
H -2.92 0.97 0.89
H -2.04 -0.21 1.89
H -3.02 -0.56 -0.86
H -2.09 -1.82 -0.02
H -2.15 -2.00 -2.54
H -1.24 -0.49 -2.62
H 0.26 -1.69 -1.18

Saddle point (Å), 82.5 kcal/mol above the start
C 3.24 0.82 0.67
N 2.11 -0.06 0.43
C 0.89 0.66 0.18
N -0.23 -0.26 0.43
N -1.54 0.30 0.18
C -2.15 0.72 1.44
C -2.16 -0.86 -0.51
C -0.32 -1.18 -2.63
O 0.85 -1.10 -2.28
H 3.06 1.40 1.58
H 3.44 1.52 -0.15
H 4.13 0.22 0.84
H 2.29 -0.65 -0.37
H 0.76 1.02 -0.84
H 0.81 1.50 0.87
H -0.13 -0.68 1.36
H -1.56 1.50 1.91
H -3.13 1.12 1.21
H -2.27 -0.12 2.13
H -2.85 -0.53 -1.27
H -2.69 -1.50 0.22
H -0.81 -2.15 -2.79
H -0.91 -0.29 -2.86
H -0.54 -1.08 -0.33

Product (Å), 17.3 kcal/mol from the start
C 3.03 0.89 0.95
N 1.95 -0.05 0.70
C 0.74 0.62 0.28
N -0.29 -0.40 0.18
N -1.57 0.16 -0.13
C -2.16 0.83 1.03
C -2.43 -0.92 -0.57
C 0.68 -1.14 -2.34
O 1.85 -0.87 -2.33
H 2.77 1.52 1.80
H 3.25 1.54 0.10
H 3.94 0.34 1.21
H 2.24 -0.68 -0.04
H 0.82 1.11 -0.70
H 0.52 1.39 1.03
H -0.34 -0.89 1.08
H -1.53 1.65 1.36
H -3.13 1.24 0.74
H -2.31 0.13 1.86
H -3.40 -0.51 -0.84
H -2.58 -1.67 0.22
H 0.33 -2.17 -2.15
H -0.09 -0.39 -2.55
H -1.99 -1.40 -1.44

Changing bonds at start, saddle and product (Å; atoms numbered as listed): C7–C8 1.52, 2.82, 3.58; O9–H24 0.97, 2.40, 3.98; C7–H24 2.44, 1.64, 1.09